Calculated barriers (gas phase, electronic energies; closed-shell steps only)

**CC/N=N/C**

| product | barrier (kJ/mol) |
|---|---|
| C/C=N/NC | 275 ± 2 |
| C=NNCC | 276 ± 1 |
| C=N/N=C\C.[H][H] | 367 ± 2 |

**C/N=N/CCc1ccccc1**

| product | barrier (kJ/mol) |
|---|---|
| CN/N=C/Cc1ccccc1 | 276 ± 3 |

**C/N=N\CBr**

| product | barrier (kJ/mol) |
|---|---|
| Br.C1CN=N1 | 301 ± 2 |

**C/N=N/Cc1ccco1**

| product | barrier (kJ/mol) |
|---|---|
| CN/N=C/c1ccco1 | 253 ± 3 |
| CN/N=C\c1ccco1 | 280 ± 3 |
| C=NNCc1ccco1 | 280 ± 3 |
| C=NN1CC12CC=CO2 | 290 ± 3 |
| C/N=N/C=C1\C=CCO1 | 355 ± 3 |
| C=NN=C.c1ccoc1 | 363 ± 3 |

**CCCC(N)(C#N)C(C)C**

| product | barrier (kJ/mol) |
|---|---|
| CCCC(C#N)=C(C)C.N | 321 ± 3 |
| C=C.CC(C)C(C)(N)C#N | 404 ± 9 |

**N#CC(N)CCCl**

| product | barrier (kJ/mol) |
|---|---|
| N=CCCCl.[C-]#[NH+] | 236 ± 2 |
| C=CC(N)C#N.Cl | 265 ± 2 |
| N.N#C/C=C\CCl | 288 ± 2 |
| C=CCl.N=C=CN | 311 ± 2 |
| N=CC(=N)CCCl | 316 ± 2 |
| CCCl.N#CC=N | 473 ± 2 |

**N#CC(N)COC(F)(F)F**

| product | barrier (kJ/mol) |
|---|---|
| N=CCOC(F)(F)F.[C-]#[NH+] | 265 ± 3 |
| N#CCC(N)OC(F)(F)F | 281 ± 3 |
| N.N#C/C=C\OC(F)(F)F | 290 ± 3 |
| N=CC(=N)COC(F)(F)F | 320 ± 3 |

**CC(=O)OC(N)(C#N)CC#N**

| product | barrier (kJ/mol) |
|---|---|
| C=C=N.CC(=O)OC(=N)C#N | 249 ± 3 |
| C[C@]1(O)N=C=C[C@@](N)(C#N)O1 | 290 ± 3 |
| C=C1OC(=N)C(N)(CC#N)O1 | 348 ± 3 |

**N#CC(N)(CCCl)Oc1ccccc1**

| product | barrier (kJ/mol) |
|---|---|
| N#CC(=N)CCCl.Oc1ccccc1 | 194 ± 4 |
| NC(=C=NC1C=CC=CC1=O)CCCl | 211 ± 4 |
| N#C[C@]1(CCCl)N[C@@H]2C=CC=C[C@H]2O1 | 396 ± 9 |

**CC(N)(F)C#N**

| product | barrier (kJ/mol) |
|---|---|
| CC(=N)C#N.F | 206 ± 2 |
| CC1(N)N=C1F | 210 ± 2 |
| C=C(N)C#N.F | 214 ± 2 |
| CC(=N)F.[C-]#[NH+] | 225 ± 2 |
| CC(N)=C=NF | 326 ± 3 |
| C=C(F)C#N.N | 333 ± 2 |

**N#CC(N)(CC(N)=O)B(O)O**

| product | barrier (kJ/mol) |
|---|---|
| N#C[C@]1(N)C[C@@](N)(O)OB1O | 191 ± 3 |
| N#C[C@]1(B(O)O)C[C@](N)(O)N1 | 261 ± 3 |
| N#CC(N)(/C=C(\N)O)B(O)O | 272 ± 3 |
| N=C1NC(=O)CC1(N)B(O)O | 318 ± 3 |
| C=C(C#N)B(O)O.NC(N)=O | 337 ± 3 |
| CC(N)(C#N)B(O)O.N=C=O | 378 ± 3 |

**N#CC(N)(CCl)Cc1cccs1**

| product | barrier (kJ/mol) |
|---|---|
| N=C(CCl)Cc1cccs1.[C-]#[NH+] | 223 ± 4 |
| C=C1CC=CS1.N#CC(=N)CCl | 245 ± 4 |
| N[C@]1(CCl)C[C@]23C=C[C@H](N=C12)S3 | 276 ± 4 |
| CCl.N#CC(=N)Cc1cccs1 | 449 ± 4 |